Calculated start, saddle point and product (electronic energies, gas phase; machine-learned potential, ±0.6 kcal/mol)

CC1(C(O)(O)F)CC1 → CC1(C(=O)O)CC1.F (loss of hydrogen fluoride)

Reactant (Å):
C -0.02 -1.49 -0.74
C 0.23 -0.18 -0.05
C -1.02 0.55 0.36
O -1.88 0.85 -0.68
O -0.72 1.71 1.00
F -1.72 -0.28 1.23
C 1.43 -0.06 0.85
C 1.41 0.64 -0.48
H -0.55 -1.35 -1.69
H 0.93 -1.97 -0.98
H -0.60 -2.17 -0.12
H -2.28 0.02 -0.98
H -1.53 2.23 1.02
H 1.33 0.55 1.74
H 2.05 -0.94 0.95
H 1.30 1.72 -0.47
H 2.01 0.24 -1.28

Transition state (Å), 29 kcal/mol above it:
C 0.05 -1.38 -0.94
C 0.27 -0.13 -0.15
C -0.92 0.67 0.13
O -1.99 0.63 -0.63
O -0.75 1.73 0.88
F -1.94 -0.60 1.20
C 1.38 -0.08 0.87
C 1.54 0.69 -0.40
H -0.42 -1.16 -1.90
H 1.00 -1.87 -1.13
H -0.59 -2.06 -0.39
H -2.41 -0.12 0.03
H -1.60 2.19 0.91
H 1.19 0.48 1.77
H 1.93 -1.00 0.98
H 1.46 1.76 -0.35
H 2.19 0.30 -1.17

Product (Å), at -13 kcal/mol:
C 0.08 -1.35 -0.57
C 0.37 0.02 -0.01
C -0.82 0.84 0.28
O -1.97 0.50 0.12
O -0.53 2.07 0.76
F -3.18 -1.68 -0.75
C 1.56 0.19 0.92
C 1.62 0.75 -0.46
H -0.45 -1.28 -1.52
H 1.02 -1.87 -0.74
H -0.53 -1.94 0.11
H -2.74 -0.91 -0.45
H -1.38 2.50 0.91
H 1.46 0.89 1.74
H 2.11 -0.71 1.14
H 1.56 1.82 -0.57
H 2.21 0.23 -1.20

Changing bonds at start, saddle and product (Å; atoms numbered as listed): C3-F6 1.39, 1.95, 3.61; O4-H12 0.96, 1.08, 1.70; F6-H12 2.30, 1.36, 0.93